Calculated reactions (electronic energies, gas phase; machine-learned potential, ±0.01 eV)

reactant: OC(C=[CH2:2])=[CH2:1]
product: OC1=C[CH2:2][CH2:1]1
bonds: formed C1–C2
barrier: 2.00 eV

reactant: C=CC(=[CH2:1])[OH:2]
product: C=CC([CH3:1])=[O:2]
bonds: broken O2–H3; formed C1–H3
barrier: 2.52 eV

reactant: C(=[CH2:1])([CH:2]=[CH2:3])[OH:4]
product: C1(=[O:4])[CH2:1][CH:2]1[CH3:3]
bonds: broken O4–H5; formed C1–C2, C3–H5
barrier: 2.53 eV

reactant: C=[C:1](C=[CH2:2])[OH:3]
product: C=[C:1]=C[CH2:2][OH:3]
bonds: broken C1–O3; formed C2–O3
barrier: 3.71 eV